Computed reactions, easiest found (gas phase, no zero-point energy; products apart, ions in contact; closed-shell steps only)

Reactions of N#CC/C([S-])=N\CF

| product | barrier (kJ/mol) | reaction energy (kJ/mol) | kind |
|---|---|---|---|
| N#C[CH-]/C(S)=N\CF | 153 ± 2 | +33 ± 2 | [1,3] hydrogen shift |
| FCN=C=S.[CH2-]C#N | 159 ± 3 | +144 ± 3 | dissociation |
| C#N.C=C([S-])/N=C/F | 285 ± 9 | +57 ± 2 | loss of hydrogen cyanide |
| N=C1CC1([S-])/N=C\F | 338 ± 3 | +209 ± 2 |  |

Reactions of OCC1COCN1

| product | barrier (kJ/mol) | reaction energy (kJ/mol) | kind |
|---|---|---|---|
| C=NC(CO)CO | 288 ± 2 | +35 ± 2 |  |
| NCOC/C=C/O | 312 ± 2 | +54 ± 2 |  |
| C=C1COCN1.O | 317 ± 2 | +49 ± 2 | loss of water |
| NCOC/C=C\O | 320 ± 2 | +37 ± 2 |  |
| OCC1[CH-]OC[NH2+]1 | 370 ± 2 | +281 ± 2 | hydrogen shift |
| C=C(CO)NCO | 373 ± 2 | +18 ± 2 |  |
| C1COCN1.C=O | 409 ± 2 | +98 ± 2 | loss of formaldehyde |

Reactions of CN[C@H](O)[C@](O)(C#CN)OC

| product | barrier (kJ/mol) | reaction energy (kJ/mol) | kind |
|---|---|---|---|
| C[NH2+][C@H]([O-])[C@](O)(C#CN)OC | 154 ± 3 | +91 ± 3 | [1,3] hydrogen shift |
| CNC=O.COC(O)=C=CN | 207 ± 3 | -9 ± 3 |  |
| CN/C(O)=C(/O)C#CN.CO | 296 ± 3 | +63 ± 3 | loss of methanol |